Isomers, calculated energies in kcal/mol (gas phase, no zero-point energy; best shapes found; from a machine-learned potential, ±0.6 kcal/mol)

N#CC1CCC(=O)N1 < N#CC1CCC(O)=N1 < CCC(C#N)N=C=O < N#CC1CC=C(O)N1 < CCC(=O)/N=C/C#N < CCC(=O)/N=C\C#N < N#CC(=N)CCC=O < N#CC(N)CC=C=O
0.0, 9.9, 12.5, 25.2, 26.9, 27.5, 27.8, 33.6